Loss of hydrogen fluoride, calculated (gas phase, no zero-point energy; products apart; closed-shell steps only)

(barrier, reaction energy; kcal/mol)
CP(O)C(F)(F)/N=C\S → CP(=[OH+])=C(F)/N=C\[S-].F: 22.4 ± 0.6, 9.5 ± 0.6
CSC(N)F → CSC=N.F: 38.1 ± 0.4, 9.6 ± 0.3
C[C@]1(F)CN[C@](F)(Cl)O1 → C=C1CNC(F)(Cl)O1.F: 55.0 ± 0.6, 23.2 ± 0.6
NC#CC(CF)C(=O)O → C=C(C#CN)C(=O)O.F: 57.6 ± 0.6, 8.5 ± 0.6
O=C1CCN1F → F.O=C1CC=N1: 58.9 ± 0.4, -27.5 ± 0.4
C[C@](O)(F)[C@]1(F)CO1 → C=C(O)C1(F)CO1.F: 59.5 ± 0.6, 21.0 ± 0.6
OCCC(O)(F)CS → F.OCC/C(O)=C\S: 59.7 ± 0.6, 20.5 ± 0.6
NC1=C(F)CC[SiH2]C1 → F.N=C=C1CC[SiH2]C1: 72.7 ± 0.6, 24.8 ± 0.6
O=C=N[C@]1(F)C[C@@H]1S → F.O=C=NC1=CC1S: 76.6 ± 0.6, 35.3 ± 0.6
C=C(F)COC#CC1=CC1 → C=C=COC#CC1=CC1.F: 81.6 ± 0.7, 29.2 ± 0.7
CC(=O)CC(CO)CF → F.O=C1CCC(CO)C1: 91.2 ± 0.6, -1.8 ± 0.6